Easiest reactions found, calculated (gas phase, electronic energies; from a machine-learned potential, ±2 kJ/mol)

{
 "reactant": "CS[C@H]1[C@@H]2[C@H](O)[C@H]12",
 "reactions_kj_mol": [
  {
   "product": "CS[C@H]1C[C@@H]1C=O",
   "reaction_energy": -127,
   "barrier": 169
  }
 ]
}